Ring closure (ring of 4), calculated (gas phase, no zero-point energy; closed-shell steps only; from a machine-learned potential, ±0.6 kcal/mol)

barrier, reaction energy in kcal/mol
C=C=C(C=C)OCCF → C=C1CC=C1OCCF: 36, -7
C=C(N)/C(O)=C(/C)F → CC1(F)CC(N)=C1O: 44, +1
NC(=O)/C=C/Cl → NC1=CC(Cl)O1: 53, +36
C=C(C=O)C(C)CS → CC(CS)C1=COC1: 58, +27
C=C1CCCC(C)OC1=O → CC1CCCC2=C(OC2)O1: 63, +35
CC(C)(C)c1cccc([N+](=O)[O-])c1 → CC(C)(C)C1=CC2=[N+]([O-])OC2C=C1: 66, +56